Loss of water: 6 computed examples (electronic energies, gas phase; products apart; closed-shell steps only; from a machine-learned potential, ±0.03 eV)

(reaction energy, barrier; eV)
OC1NC1(O)O → O.O=C1NC1O: +0.65, 2.08
CCN(O)C(C)(C)C(=O)Br → C/C=N/C(C)(C)C(=O)Br.O: -1.08, 2.63
C/C(N)=C(/O)NO → CC(N)=C=NO.O: +0.91, 2.85
CC[C@](C)(O)C[C@H](C)Cl → C=C(CC)CC(C)Cl.O: +0.58, 2.95
C=C(P)/C(C)=C/C(O)F → C=C(P)C(=C)/C=C/F.O: +0.86, 3.04
C[C@H]1C(=N)CC[C@@H](O)CC1=O → CC1C(=N)CC=CCC1=O.O: +0.59, 3.13